Calculated reaction energies (electronic energies, gas phase; relative to separate molecules; products in contact; from a machine-learned potential, ±3 kJ/mol)

C[C@@H]1N=N[C@@H]1Cl.Sc1ccco1

| product | reaction energy (kJ/mol) |
|---|---|
| C[C@@H]1[NH+]=N[C@@H]1Cl.[S-]c1ccco1 | 51 |
| C[C@H]1[C@@H](Cl)N2[C@@H]3C=C[C@@](S)(O3)N12 | 8 |
| C[C@H]1C(Cl)=NN1[C@H]1C=CO[C@@H]1S | -34 |
| C[C@H]1C(Cl)=NN1[C@@H]1C=C(S)OC1 | -37 |
| CC1=NN([C@@]2(S)CC=CO2)[C@@H]1Cl | -46 |

O=C1N=NP1.OCC1CSC1

| product | reaction energy (kJ/mol) |
|---|---|
| OC1(OCC2CSC2)N=NP1 | -45 |

C[C@@H]1C(Cl)=C(F)N=C=C2O[C@@H]21

| product | reaction energy (kJ/mol) |
|---|---|
| CC1C=C([O-])C#[N+]C(F)=C1Cl | -110 |
| C/C=C(Cl)/C(F)=N\C#CC=O | -201 |
| C[C@H]1[C@H]2OC#CN=C(F)[C@]21Cl | 23 |
| Cc1coc#c[nH]c(F)c1Cl | -40 |
| CC1=C2OC2C=C(Cl)C(F)=N1 | -191 |